Addition, calculated (electronic energies, gas phase; relative to separate molecules; closed-shell steps only; machine-learned potential, ±3 kJ/mol)

reaction energy in kJ/mol
N.O=C=NCCC(=O)O → NC(=O)NCCC(=O)O: -101
C=CCCN=C=O.CCO → C=CCCNC(=O)OCC: -110
COCN=C=O.NN → COC/N=C(/O)NN: -38
C=C(O)CCP.FC1=COCS1 → O/C(=C\CP)CC1(F)COCS1: -146
COC(=O)CN=C=O.F → COC(=O)C/N=C(/O)F: 14
C#N.NCCN=C=O → C=NC(=O)/N=C/CN: 27
CC(=O)CN=C=O.c1c[nH]cn1 → CC(=O)C/N=C(/O)n1ccnc1: 2
CC(=O)O.NCN=C=O → CC(O)(O)C(=O)/N=C/N: -2
O=C=NCCF.c1c[nH]cn1 → O=C=N[C@@H](CF)[C@@H]1C=NCN1: 17
CNC(=O)CO.NSC=O → NSC(O)CNC(=O)CO: -46